Calculated reaction energies (gas phase, no zero-point energy; reactants and products apart; closed-shell steps only; from a machine-learned potential, ±0.03 eV)

Reactant: C=C1BC1O.C=C=C(N)N
Product: C=C(CC1=[BH-]C1O)C(N)=[NH2+]
Reaction energy: -1.43 eV

Reactant: C=C1BC1O.C=C=C(N)N
Product: C#CC(N)(N)C[C@H]1B[C@@H]1O
Reaction energy: -1.17 eV

Reactant: COB(C)/C=C(/C)O
Product: COB(C)CC(C)=O
Reaction energy: -0.04 eV

Reactant: COB(C)/C=C(/C)O
Product: C=C(O)/C=[B-](/C)[OH+]C
Reaction energy: 2.48 eV

Reactant: COB(C)/C=C(/C)O
Product: C=C=CB(C)OC.O
Reaction energy: 1.62 eV

Reactant: COB(C)/C=C(/C)O
Product: C.COB(C)C=C=O
Reaction energy: 0.57 eV

Reactant: CN[C@H](PC)[C@H](Cl)SC
Product: CN/C(=C/SC)PC.Cl
Reaction energy: 0.36 eV

Reactant: CN[C@H](PC)[C@H](Cl)SC
Product: C/N=C\PC.CSCCl
Reaction energy: 0.81 eV

Reactant: CN[C@H](PC)[C@H](Cl)SC
Product: CCl.CNC(C=S)PC
Reaction energy: 0.77 eV

Reactant: CN[C@H](PC)[C@H](Cl)SC
Product: C/N=C/PC.CSCCl
Reaction energy: 0.70 eV

Reactant: CN[C@H](PC)[C@H](Cl)SC
Product: C=P.CNCC(Cl)SC
Reaction energy: 1.25 eV